Computed reactions, easiest found (gas phase, no zero-point energy; reactants and products apart; closed-shell steps only; from a machine-learned potential)

**C[C@H](CO)NS[C@H](Br)/C=C\O**

| product | barrier (kcal/mol) | reaction energy (kcal/mol) | kind |
|---|---|---|---|
| Br.CC(CO)NS/C=C\C=O | 20.0 ± 0.8 | +14.2 ± 0.8 | loss of hydrogen bromide |
| C[C@H](CO)NS[C@H](O)/C=C/Br | 47.5 ± 2.2 | +4.8 ± 0.8 | [1,3] shift of a group |
| C=C(C)NSC(Br)/C=C\O.O | 79.6 ± 0.8 | +8.2 ± 0.8 | loss of water |
| C=O.CCNSC(Br)/C=C\O | 107.2 ± 0.8 | +23.6 ± 0.8 | loss of formaldehyde |

**CC[C@H](C)[C@]1(Cl)CN[Si@H]1C**

| product | barrier (kcal/mol) | reaction energy (kcal/mol) | kind |
|---|---|---|---|
| CC/C(C)=C1/CN[SiH]1C.Cl | 51.1 ± 0.7 | +16.1 ± 0.7 | loss of hydrogen chloride |
| C=C(Cl)C(C)CC.C[SiH]=N | 60.6 ± 0.7 | +40.0 ± 0.7 | retro-[2+2] cycloaddition |

**O=C1CCCN1S**

| product | barrier (kcal/mol) | reaction energy (kcal/mol) | kind |
|---|---|---|---|
| OC1=CCCN1S | 78.2 ± 0.5 | +23.0 ± 0.5 | [1,3] hydrogen shift |
| O=C=CCCNS | 81.2 ± 0.5 | +35.1 ± 0.5 |  |
| O=CCC/C=N/S | 90.0 ± 0.5 | +25.7 ± 0.5 |  |
| C=CCC(=O)NS | 91.8 ± 0.5 | +15.6 ± 0.5 |  |
| S/N=C1/CCCO1 | 94.4 ± 2.1 | +14.5 ± 0.5 | [1,3] shift of a group |

**C=CB(N)CC.O[C@H](P)[C@H]1CN1**

| product | barrier (kcal/mol) | reaction energy (kcal/mol) | kind |
|---|---|---|---|
| CCB(N)CCP[C@@H](O)[C@H]1CN1 | 47.3 ± 0.8 | -26.1 ± 0.8 | addition |